Calculated reaction path (gas phase, no zero-point energy; ±0.5 kcal/mol)

C/C=C(\Cl)C[SiH3] → C=C(Cl)C(C)[SiH3] ([1,3] shift of a group)

Start (Å)
C 0.69 -2.36 -1.03
C -0.16 -1.20 -0.66
C 0.21 0.07 -0.53
Cl 1.87 0.55 -0.81
C -0.68 1.21 -0.14
Si -0.43 1.80 1.63
H 1.72 -2.07 -1.19
H 0.67 -3.13 -0.25
H 0.32 -2.83 -1.95
H -1.21 -1.39 -0.47
H -1.72 0.89 -0.25
H -0.52 2.05 -0.81
H 0.95 2.27 1.85
H -1.37 2.90 1.89
H -0.72 0.68 2.56

Saddle point (Å), 53.5 kcal/mol above the start
C 1.04 -1.80 -0.16
C -0.13 -0.88 -0.32
C -0.11 0.39 -0.91
Cl 1.42 1.05 -1.42
C -1.19 1.30 -0.87
Si -0.29 0.82 1.14
H 1.97 -1.29 -0.37
H 1.09 -2.17 0.87
H 0.96 -2.66 -0.82
H -1.12 -1.29 -0.17
H -2.19 0.89 -0.80
H -1.05 2.29 -1.27
H 0.80 0.16 1.93
H 0.03 2.25 1.36
H -1.60 0.41 1.65

Product (Å), +3.3 kcal/mol from the start
C 1.06 -1.32 -0.18
C -0.12 -0.40 0.11
C -0.39 0.57 -1.00
Cl 0.93 1.66 -1.35
C -1.52 0.68 -1.69
Si 0.10 0.47 1.78
H 1.99 -0.75 -0.30
H 1.21 -2.03 0.63
H 0.90 -1.89 -1.10
H -1.03 -1.00 0.21
H -2.34 0.01 -1.48
H -1.64 1.42 -2.46
H 0.03 -0.56 2.83
H 1.42 1.13 1.85
H -0.97 1.46 1.99

Changing bonds at start, saddle and product (Å; atoms numbered as listed): C5–Si6 1.88, 2.26, 3.83; C2–Si6 3.78, 2.25, 1.89